Computed reactions, easiest found (electronic energies, gas phase; relative to separate molecules; products apart, ions in contact; closed-shell steps only)

**C/C=C/[SiH2]/C=C(/C=O)OC**

| product | barrier (kcal/mol) | reaction energy (kcal/mol) | kind |
|---|---|---|---|
| COC1=CO[C@H](C)[C@H]2[SiH2][C@@H]12 | 55.4 ± 0.7 | 15.0 ± 0.7 |  |
| C=C[C@H]1[SiH2][C@H]1[C@@H](C=O)OC | 60.0 ± 0.7 | 24.9 ± 0.7 |  |
| C.C/C=C/[SiH]=C/C(=O)C=O | 71.1 ± 0.8 | 11.0 ± 0.7 | loss of methane |

**COOC(=O)CC=O**

| product | barrier (kcal/mol) | reaction energy (kcal/mol) | kind |
|---|---|---|---|
| C=O.O=CCC(=O)O | 37.5 ± 0.3 | -50.0 ± 0.3 | loss of formaldehyde |
| COOC(=O)/C=C\O | 62.1 ± 0.3 | -4.0 ± 0.3 | [1,3] hydrogen shift |
| COOC(=O)/C=C/O | 62.1 ± 0.3 | 2.6 ± 0.3 | [1,3] hydrogen shift |

**OC/N=N\C(=S)C#CCl**

| product | barrier (kcal/mol) | reaction energy (kcal/mol) | kind |
|---|---|---|---|
| O/C=N\N=C(/S)C#CCl | 19.4 ± 0.7 | -30.7 ± 0.6 | [1,5] hydrogen shift |
| SC1(C#CCl)N=NCO1 | 25.7 ± 0.6 | -14.2 ± 0.6 |  |
| C=O.N#N.S=CC#CCl | 30.5 ± 0.6 | -37.0 ± 0.6 |  |
| [N-]=NCO.[S+]#CC#CCl | 34.0 ± 2.1 | 31.5 ± 2.1 | dissociation |
| O\C=N/N=C1/S/C1=C\Cl | 47.1 ± 0.8 | -32.5 ± 0.6 |  |
| O/C=N/N=C(/S)C#CCl | 48.8 ± 0.7 | -25.0 ± 0.6 | [1,5] hydrogen shift |

**C#[N+][O-].COCCC(=O)SC**

| product | barrier (kcal/mol) | reaction energy (kcal/mol) | kind |
|---|---|---|---|
| COCCC(=O)O/N=C\SC | 20.4 ± 0.8 | -32.7 ± 0.8 |  |
| COCC/C(O/C=N\[O-])=[S+]/C | 43.5 ± 2.1 | 43.3 ± 2.1 | addition |
| C#N.COCCC(=O)S(C)=O | 49.3 ± 0.8 | -24.6 ± 0.8 | substitution at oxygen |

**CSC(=O)CCC(C)=O.NO**

| product | barrier (kcal/mol) | reaction energy (kcal/mol) | kind |
|---|---|---|---|
| CSC(=O)CCC(C)(O)NO | 32.5 ± 0.8 | -11.9 ± 0.8 | addition |
| CSC(=O)CCC(C)(O)ON | 33.3 ± 0.8 | -10.9 ± 0.8 | addition |
| CSC(O)(CCC(C)=O)ON | 37.5 ± 0.8 | -3.3 ± 0.8 | addition |
| CC(=O)CCC(=O)NO.CS | 39.8 ± 0.8 | -4.7 ± 0.8 |  |
| CCC(C)=O.CSC(=O)ON | 77.3 ± 0.8 | -3.2 ± 0.8 |  |

**COC(C)(C#CO)CO**

| product | barrier (kcal/mol) | reaction energy (kcal/mol) | kind |
|---|---|---|---|
| C=O.COC(C)=C=CO | 42.5 ± 0.4 | 7.5 ± 0.4 | loss of formaldehyde |
| C=O.CC(=C=CO)CO | 43.5 ± 0.4 | 3.0 ± 0.4 | loss of formaldehyde |
| CC(=C=C=O)CO.CO | 48.9 ± 0.4 | -2.2 ± 0.4 | loss of methanol |
| COC(O)=C=C(C)CO | 58.1 ± 0.4 | -11.8 ± 0.4 | [1,3] shift of a group |
| COC(C)(C=C=O)CO | 63.6 ± 0.4 | -32.4 ± 0.4 |  |
| COC1(C)C=C(O)OC1 | 72.0 ± 0.5 | -40.3 ± 0.4 |  |